Computed reactions, easiest found (gas phase, electronic energies; reactants and products apart; closed-shell steps only; from a machine-learned potential)

# CN(C)C1(C)N=N1

| product | reaction energy (kJ/mol) | barrier (kJ/mol) | kind |
|---|---|---|---|
| CC1=NN1N(C)C | +126 ± 2 | 271 ± 2 | [1,3] shift of a group |
| [CH2-]C1([NH+](C)C)N=N1 | +277 ± 2 | 293 ± 2 | [1,3] hydrogen shift |
| CN(C)C1=NN1C | +60 ± 2 | 352 ± 9 | [1,3] shift of a group |

# C#CSCC1(C)OCN1C

| product | reaction energy (kJ/mol) | barrier (kJ/mol) | kind |
|---|---|---|---|
| C#CSC/C(C)=N/C.C=O | +25 ± 3 | 158 ± 3 | retro-[2+2] cycloaddition |
| C#CSCC(C)=O.C=NC | -1 ± 3 | 169 ± 3 | retro-[2+2] cycloaddition |
| C#CSC/C(C)=N\C.C=O | +33 ± 3 | 183 ± 3 | retro-[2+2] cycloaddition |

# CN1C(=N)[C@@H]2SCN1[C@H]2O

| product | reaction energy (kJ/mol) | barrier (kJ/mol) | kind |
|---|---|---|---|
| CN1NCSC(C=O)C1=N | +32 ± 3 | 270 ± 3 |  |
| CN1C(N)=C2SCN1C2O | +143 ± 3 | 283 ± 3 | [1,3] hydrogen shift |
| C=NC(=N)[C@@H]1SCN[C@H]1O | -38 ± 3 | 311 ± 3 |  |

# C=CCC.NCC1(N)CC1

| product | reaction energy (kJ/mol) | barrier (kJ/mol) | kind |
|---|---|---|---|
| CC[C@@H](C)[C@@H]1C[C@]1(N)CN | -100 ± 3 | 390 ± 3 | addition |
| CCCC[C@@H]1C[C@]1(N)CN | -97 ± 3 | 395 ± 3 | addition |